Isomers by computed energy, eV (gas phase, electronic energies; best shapes found)

isomer,energy
N#CC(O)N(F)C(=O)C=O,0.00
[O-]/C(F)=N/C=C=[N+]=COO,2.16 ± 0.03
O=C1C(OO)N=C=CN1F,4.39 ± 0.03

---

isomer,energy
CC(=O)C#CNN,0.00
CC(O)=C=C=NN,0.18 ± 0.02
C=C(O)C#CNN,0.54 ± 0.02
CC(O)=C=[C-][NH+]=N,1.49 ± 0.02

---

isomer,energy
CP1C=NCC1=O,0.00
CP1=CN=CC=1O,0.29 ± 0.02
O=C1CNC2CP12,0.31 ± 0.02
[C-]#[N+]CC(=O)PC,0.90 ± 0.02
C/P=C/N=C\C=O,1.12 ± 0.02
C=P/C=N\CC=O,1.28 ± 0.02

---

isomer,energy
[O-]/C=C/C1CCC1,0.00
C1=COCCC[CH-]1,0.98 ± 0.09
[CH2-]CC/C=C/C=O,1.43 ± 0.02
O/C=[C-]/C1CCC1,1.62 ± 0.01
O/C=C/C1C[CH-]C1,2.47 ± 0.09
O/C=C/C1[CH-]CC1,2.48 ± 0.09